[R]c1ccco1 with methanethiol (addition): computed barriers for 12 substituents R (electronic energies, gas phase; relative to separate molecules; lowest routes found; machine-learned potential)

R = 2-thienyl: CS.c1coc(-c2cccs2)c1 → CSC1C=C(c2cccs2)OC1

| R | barrier (kcal/mol) | reaction energy (kcal/mol) |
|---|---|---|
| hydroxy | 41.5 ± 0.7 | -10.6 ± 0.6 |
| 2-furyl | 43.9 ± 1.0 | -5.4 ± 0.8 |
| 4-pyridyl | 44.4 ± 1.0 | -5.9 ± 0.9 |
| bromo | 44.5 ± 0.6 | -7.8 ± 0.6 |
| 2-thienyl | 45.8 ± 2.2 | -5.1 ± 0.8 |
| H | 45.8 ± 0.6 | -5.6 ± 0.5 |
| silyl | 46.4 ± 0.6 | -5.0 ± 0.6 |
| oxiranyl | 46.5 ± 0.8 | -5.0 ± 0.7 |
| difluoromethyl | 46.6 ± 0.8 | -6.3 ± 0.7 |
| cyclopropyl | 46.7 ± 2.1 | -6.3 ± 0.7 |
| carboxy | 47.5 ± 2.2 | -3.9 ± 0.7 |
| hydroxymethyl | 48.5 ± 2.1 | -7.2 ± 0.6 |